Lowest calculated barriers found (gas phase, electronic energies; reactants and products apart; closed-shell steps only; machine-learned potential, ±0.8 kcal/mol)

Reactant: C=C/C(=N\C(=O)Cl)OC(C)C
Product: CC(C)O/C(=C/CCl)N=C=O
Barrier: 25.3 kcal/mol
Reaction energy: 0.7 kcal/mol

Reactant: C=C/C(=N\C(=O)Cl)OC(C)C
Product: CC(C)OC1=CCOC(Cl)=N1
Barrier: 30.1 kcal/mol
Reaction energy: 14.5 kcal/mol

Reactant: C=C/C(=N\C(=O)Cl)OC(C)C
Product: C=C=C(N=C=O)OC(C)C.Cl
Barrier: 43.0 kcal/mol
Reaction energy: 36.5 kcal/mol

Reactant: C=C/C(=N\C(=O)Cl)OC(C)C
Product: C=CC.C=CC(=O)NC(=O)Cl
Barrier: 45.6 kcal/mol
Reaction energy: 10.9 kcal/mol

Reactant: C=C/C(=N\C(=O)Cl)OC(C)C
Product: C=CC(=O)N(C(=O)Cl)C(C)C
Barrier: 47.5 kcal/mol
Reaction energy: -8.1 kcal/mol

Reactant: CC/C=C/N=N.CN1CCC1=S
Product: CC[C@H](/C=N\N)[C@@H]1CN(C)C1=S
Barrier: 63.5 kcal/mol
Reaction energy: -25.6 kcal/mol

Reactant: CC(=O)[SH+]C1CS1
Product: C/C(O)=[S+]\C1CS1
Barrier: 31.0 kcal/mol
Reaction energy: -12.5 kcal/mol

Reactant: CC(=O)[SH+]C1CS1
Product: CC(=O)C/[S+]=C/S
Barrier: 36.1 kcal/mol
Reaction energy: -17.8 kcal/mol

Reactant: CC(=O)[SH+]C1CS1
Product: C/[S+]=C/SC(C)=O
Barrier: 43.3 kcal/mol
Reaction energy: -24.5 kcal/mol

Reactant: CC(C)O/C=C(\CN)C(=O)F
Product: C=CC.NCC(C=O)C(=O)F
Barrier: 50.3 kcal/mol
Reaction energy: 18.8 kcal/mol